[1,3] hydrogen shift, calculated (gas phase, no zero-point energy; closed-shell steps only; machine-learned potential)

reaction energy, barrier in kcal/mol
OC(=S)C/N=C/Cl → O=C(S)C/N=C/Cl: -3 ± 1, 29 ± 1
COC(N)(S)/C=C/N → COC([NH3+])([S-])/C=C/N: 16 ± 1, 34 ± 1
CC(Cl)(ON)C(=N)O → CC(Cl)(ON)C(N)=O: -13 ± 1, 35 ± 1
C#CO[C@@H](C)[C@H](C)N=S → C#C/[O+]=C(/C)C(C)N[S-]: 17 ± 2, 46 ± 2
OCC1C=C(O)N[SiH2]1 → O=C1CC(CO)[SiH2]N1: -24 ± 1, 47 ± 1
[O-]c1cccc(O)c1 → Oc1[c-]c(O)ccc1: 28 ± 1, 52 ± 1
[O-]c1cccc(-c2ccncc2)c1 → Oc1[c-]c(-c2ccncc2)ccc1: 34 ± 1, 54 ± 1
[O-]c1cccc(-c2ccc(Cl)cc2)c1 → Oc1[c-]c(-c2ccc(Cl)cc2)ccc1: 34 ± 1, 54 ± 1
[O-]c1cccc(C2CC2)c1 → Oc1[c-]c(C2CC2)ccc1: 34 ± 1, 54 ± 1
Nc1ccc(-c2cccc([O-])c2)cc1 → Nc1ccc(-c2[c-]c(O)ccc2)cc1: 35 ± 1, 55 ± 1
[O-]c1cccc(C(F)(F)F)c1 → Oc1[c-]c(C(F)(F)F)ccc1: 35 ± 1, 55 ± 1
O=C(O)c1cccc([O-])c1 → O=C(O)c1cc[c-]c(O)c1: 36 ± 1, 56 ± 1
C=C(C)c1cccc([O-])c1 → C=C(C)c1cc[c-]c(O)c1: 38 ± 1, 56 ± 1
OC(=S)C/N=C/Cl → O/C(S)=C\N=C\Cl: 6 ± 1, 57 ± 1
C=N[C]C1=C(CO)C1 → C=[N+]=C=C1CC1C[O-]: 35 ± 2, 60 ± 2
C=CN(/C=C/S)N(C)CN → C=CN(CC=S)N(C)CN: 5 ± 1, 61 ± 1
CCN=C=C(N)N(C)C#CS → CCN=C=C([NH-])[NH+](C)C#CS: 54 ± 1, 63 ± 1
O=C(/C=C\F)/C([SiH3])=N/O → O=NC([SiH3])C(=O)/C=C\F: 17 ± 1, 66 ± 1
CC(=O)C(C)(Br)N(C)O → C=C(O)C(C)(Br)N(C)O: 11 ± 1, 71 ± 1
C[C@@H](Br)[C@H](N)C(C)(C)CO → C[C-](Br)C([NH3+])C(C)(C)CO: 68 ± 1, 71 ± 1
CC1N=C1NC(=O)Br → CC1N/C1=N/C(=O)Br: 7 ± 1, 72 ± 1
C=C([O-])OC(F)(F)F → [CH-]=C(O)OC(F)(F)F: 53 ± 1, 75 ± 1
CNOC1(F)CCC(=O)C1 → CNOC1(F)C=C(O)CC1: 10 ± 1, 75 ± 1
CC1=C(O)NCC1 → CC1=C([OH2+])[N-]CC1: 78 ± 1, 80 ± 1
CC1CN(CCl)C1=O → CC1=C(O)N(CCl)C1: 30 ± 1, 89 ± 1